Calculated reactions (gas phase, electronic energies; relative to separate molecules; closed-shell steps only; from a machine-learned potential)

C1=[CH:1]S[C@@H]2C[C@H:2]2[CH2:3][NH:4]1 → C([CH2:1]SC1C[C:2]1=[CH2:3])=[NH:4] (rearrangement): broken C2-H5, C3-N4; formed C1-H5; barrier 272 ± 2 kJ/mol; ΔE 52 ± 2 kJ/mol

---

C[C@@H]1[C@@H]2C[C@H:2]([S:1]1)[CH2:3]2 → C[C@H]([C@@H]1C[CH:2]=[CH:3]1)[SH:1] (rearrangement): broken S1-C2, C3-H4; formed S1-H4; barrier 286 ± 9 kJ/mol; ΔE 71 ± 2 kJ/mol

C1[C@H]2C[C@@H]1[S:3][C@@H:2]2[CH3:1] → C1[C@H]([CH:2]=[CH2:1])C[C@@H]1[SH:3] (rearrangement): broken C1-H4, C2-S3; formed S3-H4; barrier 287 ± 2 kJ/mol; ΔE 54 ± 2 kJ/mol

C[C@H]1S[C@@H]2[CH2:1][C@H:2]1[CH2:3]2 → C[C@H]1S[C@@H]([CH3:3])[CH:1]=[CH:2]1 (rearrangement): broken C1-H4, C2-C3; formed C3-H4; barrier 294 ± 9 kJ/mol; ΔE -51 ± 2 kJ/mol

---

CO[C@@H]1C[C@@H:1]([CH3:2])[N:3](C#[N:4])C1 → COC(C[CH:1]=[CH2:2])C[N:3]=C=[NH:4] (rearrangement): broken C1-N3, C2-H5; formed N4-H5; barrier 213 ± 3 kJ/mol; ΔE 88 ± 3 kJ/mol

CO[C@@H]1C[C@@H:1]([CH3:2])[N:3](C#N)C1 → COC(C[CH:1]=[CH2:2])C[NH:3]C#N (rearrangement): broken C1-N3, C2-H4; formed N3-H4; barrier 308 ± 3 kJ/mol; ΔE 68 ± 3 kJ/mol

CO[C@@H]1C[C@@H:1](C)[N:2](C#[N:3])C1 → CO[C@@H]1C[C@@H:1](C)[N:3]=C=[N:2]C1 ([1,3] shift of a group): broken C1-N2; formed C1-N3; barrier 326 ± 9 kJ/mol; ΔE 90 ± 3 kJ/mol

CO[C@@H:1]1C[C@@H](C)[N:2](C#[N:3])[CH2:4]1 → CO[C:1](CC(C)[N:2]=C=[NH:3])=[CH2:4] (rearrangement): broken C1-H5, N2-C4; formed N3-H5; barrier 348 ± 3 kJ/mol; ΔE 49 ± 3 kJ/mol

CO[C@H]1C[N:3](C#N)[C@H:2](C)[CH2:1]1 → COC(C[NH:3]C#N)/[CH:1]=[CH:2]/C (rearrangement): broken C1-H4, C2-N3; formed N3-H4; barrier 349 ± 3 kJ/mol; ΔE 52 ± 3 kJ/mol

---

C=C=N/[CH:1]=[CH:2]\N.On1cnc([NH2:3])[n:4]1 → C=C=N[CH2:1][CH:2](N)[n:4]1c(=[NH:3])ncn1O (addition): broken N3-H5; formed C1-H5, C2-N4; barrier 162 ± 4 kJ/mol; ΔE 8 ± 4 kJ/mol

---

CO[CH2:2]C[CH:1]=[OH+] → C/[O+]=[CH:2]\C[CH2:1]O ([1,3] hydrogen shift): broken C2-H3; formed C1-H3; barrier 111 ± 1 kJ/mol; ΔE -31 ± 1 kJ/mol

CO[CH2:3][CH2:1][CH:2]=[OH+] → C/[O+]=[CH:3]/[CH:2](O)[CH3:1] (rearrangement): broken C1-C3, C3-H4; formed C1-H4, C2-C3; barrier 148 ± 1 kJ/mol; ΔE -19 ± 1 kJ/mol

[OH+]=[CH:2][CH2:1][CH2:3]O[CH3:4] → O[CH:2]([CH3:1])[CH2:3][O+]=[CH2:4] (rearrangement): broken C1-C3, C4-H5; formed C1-H5, C2-C3; barrier 156 ± 1 kJ/mol; ΔE -9 ± 1 kJ/mol

---

C[N:1]1C(=[S:4])C(=O)[C:3](Br)=C[CH2:2]1 → C/[N:1]=C1/C(=O)[C:3](Br)(C=[CH2:2])[S:4]1 ([3,3] sigmatropic shift): broken N1-C2; formed C3-S4; barrier 271 ± 3 kJ/mol; ΔE 81 ± 3 kJ/mol

O=C1C(=S)N([CH3:1])C[CH:2]=C1Br → [O-]C1=C(Br)[CH2:2]C[N+](=[CH2:1])C1=S ([1,4] hydrogen shift): broken C1-H3; formed C2-H3; barrier 299 ± 3 kJ/mol; ΔE 185 ± 9 kJ/mol

CN1[CH2:1]C=C(Br)C(=O)[C:2]1=S → C[N+]1=[CH:1]C=C(Br)C(=O)[CH:2]1[S-] (hydrogen shift): broken C1-H3; formed C2-H3; barrier 342 ± 9 kJ/mol; ΔE 95 ± 3 kJ/mol

CN1C(=S)C(=[O:2])C(Br)=C[CH2:1]1 → Cn1c(=S)c([OH:2])c(Br)c[cH:1]1 ([1,5] hydrogen shift): broken C1-H3; formed O2-H3; barrier 356 ± 3 kJ/mol; ΔE -100 ± 3 kJ/mol

CN1C[CH:1]=C(Br)C(=[O:2])C1=S → CN1C[CH:1]2C(Br)=C(C1=S)[O:2]2 (ring closure (ring of 4)): formed C1-O2; barrier 377 ± 3 kJ/mol; ΔE 297 ± 3 kJ/mol